Computed reactions, easiest found (gas phase, no zero-point energy; from a machine-learned potential)

product, barrier, reaction energy (kcal/mol)

# C#CC/C(C(=C)C)=C(\C)O
C#CCC1=C(C)CC1(C)O	48 ± 1	2 ± 1
C=C(C)C1(C(C)=O)CC1=C	48 ± 1	-11 ± 1
C#C[C@@H]1C(=C(C)C)[C@@]1(C)O	60 ± 2	15 ± 1